Easiest reactions found, calculated (electronic energies, gas phase; relative to separate molecules; from a machine-learned potential, ±4 kJ/mol)

Start: O=C(O)C1=CCC1.c1c[nH]cn1

| product | barrier (kJ/mol) | reaction energy (kJ/mol) | kind |
|---|---|---|---|
| O=C(O)[C@@]12CC[C@@H]1[C@@H]1N=C[C@H]2N1 | 75 | -29 | [4+2] cycloaddition |
| [O-]/C(O)=C1/CCC1n1cc[nH+]c1 | 86 | 65 | addition |
| OC1=C2CC[C@@H]2[C@H]2N=CN[C@H]2O1 | 151 | 38 | [4+2] cycloaddition |
| OC(O)=C1CCC1n1ccnc1 | 156 | 3 | addition |
| O=C(O)[C@@]1([C@@H]2CN=CN2)C=CC1 | 167 | -9 | addition |
| O=C(O)[C@@]1([C@H]2CNC=N2)C=CC1 | 195 | -6 | addition |

---

Start: [SiH3]C1=CCC1.c1c[nH]cn1

| product | barrier (kJ/mol) | reaction energy (kJ/mol) | kind |
|---|---|---|---|
| [SiH3]C1(C2C=NC=N2)CCC1 | 185 | -38 | addition |
| [SiH3]C1=CC[C@@H]1[C@H]1CNC=N1 | 189 | -22 | addition |
| [SiH3][C@@H]1CC[C@H]1n1ccnc1 | 194 | -100 | addition |
| [SiH3]C1(C2NC=CN2)C=CC1 | 195 | 53 | addition |
| [SiH2]=C1CC[C@@H]1[C@H]1CNC=N1 | 216 | 57 | addition |